Lowest calculated barriers found (electronic energies, gas phase; products apart, ions in contact)

From C[Si-]1(C)(C)COO1
  C=O.C[Si](C)(C)[O-]   reaction energy -334 ± 2 kJ/mol   activation energy 22 ± 3 kJ/mol
  C=[Si-](C)(C)COO   reaction energy 120 ± 2 kJ/mol   activation energy 127 ± 2 kJ/mol


From ClC1=C(C#CBr)C1
  C=C=C(Cl)C#CBr   reaction energy -64 ± 2 kJ/mol   activation energy 189 ± 9 kJ/mol
  ClCC#CC#CBr   reaction energy -84 ± 2 kJ/mol   activation energy 194 ± 9 kJ/mol
  ClC1=CC1=C=CBr   reaction energy 3 ± 2 kJ/mol   activation energy 322 ± 2 kJ/mol


From OC1(F)CON1
  F.O=C1CON1   reaction energy 6 ± 2 kJ/mol   activation energy 143 ± 2 kJ/mol
  NOCC(=O)F   reaction energy -85 ± 2 kJ/mol   activation energy 161 ± 2 kJ/mol
  OC1(NF)CO1   reaction energy 78 ± 2 kJ/mol   activation energy 268 ± 2 kJ/mol
  FC1=NOC1.O   reaction energy 72 ± 2 kJ/mol   activation energy 273 ± 2 kJ/mol


From CCC(O)(CNC)NC
  CCC(=O)CNC.CN   reaction energy 47 ± 3 kJ/mol   activation energy 163 ± 3 kJ/mol
  CC/C(CNC)=N\C.O   reaction energy 56 ± 3 kJ/mol   activation energy 212 ± 3 kJ/mol
  CC/C(CNC)=N/C.O   reaction energy 59 ± 3 kJ/mol   activation energy 225 ± 3 kJ/mol
  CC/C(O)=N\C.CNC   reaction energy 50 ± 3 kJ/mol   activation energy 422 ± 3 kJ/mol